Calculated reactions, lowest barriers found (electronic energies, gas phase; relative to separate molecules; closed-shell steps only; ±3 kJ/mol)

C=CN(C)C.CS(=O)(=O)CF

| product | barrier (kJ/mol) | reaction energy (kJ/mol) |
|---|---|---|
| C=S(=O)(CF)OCCN(C)C | 300 | 159 |